Isomers, calculated energies in kJ/mol (gas phase, electronic energies; best shapes found; ±3 kJ/mol)

isomer,energy
CC(=O)NCC(C)(C)C,0
CC1(C)CNC(C)(O)C1,49
CC(=O)CC(C)(C)CN,65
C=C(O)CC(C)(C)CN,110
C/C(O)=C/C(C)(C)CN,115
C/C(O)=C\C(C)(C)CN,124
C[C@@]1(O)C[C@@](C)(CN)C1,134

isomer,energy
C=C1CCNC1C,0
C=NC(C)C(=C)C,47
CCC1(C)N=C1C,79
C[C@H]1N2CC[C@]12C,108